Isomers, calculated energies in eV (gas phase, electronic energies; best shapes found; from a machine-learned potential, ±0.02 eV)

CC(=O)OC(C)[SiH3]  0.00
C=C(O)OC(C)[SiH3]  1.21
C/C(O)=[O+]\C(C)[SiH2-]  3.14